Isomers, calculated energies in kJ/mol (gas phase, no zero-point energy; best shapes found; ±2 kJ/mol)

BrC1CCSC1 < BrC1CCCS1 < BrCC1CCS1 < Br[S+]1[CH-]CCC1
0, 7, 64, 94

CC1(C)OCC1C#N < C=C(C)OCC=C=N < CC1(C)[OH+]C[C-]1C#N
0, 113, 300

C/N=C1\SCN(N)C1=S < CNC1=C([S-])[N+](=N)CS1 < C/N=c1\sc[n+](N)[c-]1S
0, 48, 112

CP(CN)CCBr < C=P(C)(N)CCBr < C[PH]1(CN)CC1Br
0, 35, 245

C=C/N=C(\Br)C(=O)NC < C=N/C=C(/Br)C(=O)NC < CNC(=O)[C@]1(Br)[C@H]2CN21 < CN/C(O)=C(\Br)C1C=N1
0, 31, 138, 192

N#CC/C([S-])=N\CF < N#C[CH-]/C(S)=N\CF < N=C1CC1([S-])/N=C\F
0, 33, 209